Calculated reactions, lowest barriers found (electronic energies, gas phase; products apart; closed-shell steps only; machine-learned potential, ±3 kJ/mol)

Start: CC[C@@H](C)[C@H](N)C(C)C
→ CC[C@@H](C)[C@H]([NH3+])[C-](C)C: barrier 316 kJ/mol, ΔE 314 kJ/mol  ([1,3] hydrogen shift)
→ CCC(C)C=C(C)C.N: barrier 322 kJ/mol, ΔE 47 kJ/mol  (loss of ammonia)